Computed reactions, easiest found (gas phase, no zero-point energy; products apart; ±0.4 kcal/mol)

product, reaction energy, barrier (kcal/mol)

Reactions of CCC(C)(O)C(C)(O)O
CCC(C)(O)C(C)=O.O	8.4	43.4
C=C(CC)C(C)(O)O.O	19.9	67.7
C=C(O)C(C)(O)CC.O	22.9	74.1
C.CCC(C)(O)C(=O)O	0.3	84.2
CC.CC(=O)C(C)(O)O	13.2	88.0